Isomers, calculated energies in kcal/mol (gas phase, electronic energies; best shapes found; machine-learned potential, ±0.6 kcal/mol)

| isomer | energy |
|---|---|
| C=C(C)B1CCCO1 | 0 |
| CC1=CBCCCO1 | 37 |
| CC12CB1CCCO2 | 69 |
| C=CCB1CC1(C)O | 76 |
| CC12[BH-]3CCC[O+]1C32 | 104 |

| isomer | energy |
|---|---|
| CN1CCC(=N)N1 | 0 |
| CN(N)CCC#N | 3 |
| N=C1CCN(N)C1 | 5 |
| CN(N)C1CC1=N | 43 |

| isomer | energy |
|---|---|
| C=C[SiH](C)N | 0 |
| C[C@@H]1N[Si@H]1C | 28 |
| CC1[NH2+][Si-]1C | 41 |
| C/C=[NH+]\[SiH-]C | 45 |

| isomer | energy |
|---|---|
| C=C1[C@H]([C@H](C)C#N)SN[C@@H]1C | 0 |
| C#C[C@@H](SNCC)[C@H](C)C#N | 29 |
| CC#C/N=C\C=C\SNCC | 45 |
| CCNSC1C=CN=C=C1C | 54 |
| CC=C=NC=C=CSNCC | 59 |

| isomer | energy |
|---|---|
| CCC1(C)NCCC=C1F | 0 |
| CC/C(C)=N\CC/C=C/F | 17 |
| C=NC(C)(CC)/C(F)=C\C | 21 |

| isomer | energy |
|---|---|
| CC1(C)CCC(=O)C=N1 | 0 |
| CC1(C)CCC2[C]ON21 | 93 |
| CC1(C)CCC2=CN1O2 | 109 |

| isomer | energy |
|---|---|
| CN1N=COC1O | 0 |
| C[N+](=C/O)/N=C\[O-] | 7 |
| C[NH+]1N=COC1[O-] | 15 |
| C[N+]1=COC(O)[N-]1 | 22 |
| CN1N[C]OC1O | 32 |

| isomer | energy |
|---|---|
| C=C=C1CSC1C | 0 |
| C#CC1(CC)CS1 | 0 |
| C=C=C(C=C)CS | 1 |
| C#C/C(=C/C)CS | 1 |
| CCC1=C=CSC1 | 22 |

| isomer | energy |
|---|---|
| C[C@@H]1C[C@@]2(C)CCN1C[C@@H]2O | 0 |
| C/C=C/[C@@]1(C)CCNC[C@@H]1O | 10 |
| C/C=C/C(C)CCNCC=O | 24 |
| CC/C=C(\C)CCNCC=O | 24 |
| C=NCC(O)C(C)(C)/C=C/C | 26 |

| isomer | energy |
|---|---|
| C/N=C1/CCCC1C#N | 0 |
| C=CC(C#N)C(=C)NC | 20 |
| C/N=C1/CCCC12C=N2 | 43 |